Addition: 10 computed examples (gas phase, no zero-point energy; relative to separate molecules; closed-shell steps only; from a machine-learned potential, ±0.04 eV)

(barrier; eV)
C=CBOC.O=C1N=CC1=S>>CO/B=C/CC1NC(=O)C1=S  1.47
CC1(C)C=CS1.COC1C=NN1>>CO[C@@H]1C=NN1[C@H]1CC(C)(C)S1  1.99
C#CCC=O.C/C(F)=C(\O)Br>>C[C@@](F)(C=C=CC=O)[C@@H](O)Br  1.59
C=C1CB1C.CN1CC(O)=N1>>CB1CC1CN1C(O)=CN1C  1.54
C=C1C=CC=N1.N=C1N=NC1=S>>N=C1C(=S)[N-]N1CC1=[N+]=CC=C1  0.46
CC(CO)OCl.CC/C(N)=N/F>>CC[C@@](N)(NF)OC[C@H](C)OCl  1.73
C=CC(S)=C=N.CC1CC(=S)C1>>C=C/C(S)=C\NSC1=CC(C)C1  1.62
C/N=N/C(O)F.CC(P)=C1CC1>>CN(/N=C(\O)F)C(C)(P)C1CC1  1.49
C/C=C(\O)NC.NC1(S)C=N1>>C=C[C@@](O)(NC)N1C[C@]1(N)S  1.51
C=CC(S)=C=N.CC1CC(=S)C1>>C=C[C@@](S)(C=N)SC1=C[C@H](C)C1  1.76